Calculated relative energies of isomers, kJ/mol (gas phase, electronic energies; best shapes found; machine-learned potential, ±3 kJ/mol)

C[C@H]1CC[C@]1(CCl)O[SiH2]O < C[C@@]1(O)CC[C@]1(C)O[SiH2]Cl < CCC(CCl)(O[SiH3])C(C)=O < C[C@@]1(O)CC[C@]1(CCl)O[SiH3]
0, 7, 128, 180